Lowest calculated barriers found (electronic energies, gas phase; reactants and products apart; from a machine-learned potential)

FC(F)/C=C/C=C/C1CO1
* O=C/C=C\C/C=C/C(F)F, activation energy 53.2 ± 2.1 kcal/mol, energy change -17.6 ± 0.7 kcal/mol
* CC(=O)/C=C/C=C/C(F)F, activation energy 65.4 ± 2.2 kcal/mol, energy change -29.3 ± 0.7 kcal/mol
* OCC=C=C/C=C/C(F)F, activation energy 76.7 ± 0.7 kcal/mol, energy change 2.5 ± 0.7 kcal/mol
* FC(F)=C/C=C\CC1CO1, activation energy 79.8 ± 0.7 kcal/mol, energy change 6.3 ± 0.7 kcal/mol  ([1,5] hydrogen shift)
* F.FC=C=C/C=C/C1CO1, activation energy 80.9 ± 0.7 kcal/mol, energy change 36.1 ± 0.7 kcal/mol  (loss of hydrogen fluoride)
* OC/C=C/C=C=CC(F)F, activation energy 87.9 ± 0.7 kcal/mol, energy change 2.7 ± 0.7 kcal/mol

* * *

CC#C/C=C/C=C\C(=O)OC
* CC#CC1C=CC=C(OC)O1, activation energy 34.9 ± 0.5 kcal/mol, energy change 21.6 ± 0.5 kcal/mol  (ring closure (ring of 6))

* * *

C=C(C)SC.F
* CSC(C)(C)F, activation energy 38.2 ± 0.5 kcal/mol, energy change -14.6 ± 0.4 kcal/mol  (addition)
* CSC(C)CF, activation energy 54.3 ± 0.4 kcal/mol, energy change -9.1 ± 0.4 kcal/mol  (addition)
* C=C(C)S.CF, activation energy 77.2 ± 0.4 kcal/mol, energy change 14.2 ± 0.4 kcal/mol